Addition: 11 computed examples (electronic energies, gas phase; relative to separate molecules; machine-learned potential, ±4 kJ/mol)

barrier, reaction energy in kJ/mol
C=C1CC=NC1.O=C1OC1(F)S | C=C1C=N[C@@H]([C@]2(O)O[C@@]2(F)S)C1 | 162 | -105
NB[Si]12C=C1C2.O=C(F)CC=S | NB[Si@@]12C=C1[C@@H]2SCCC(=O)F | 69 | -93
CC1=CC1N=N.NC1OOC1=O | C=C1[C@@H](N=N)[C@@H]1[C@]1(O)OO[C@@H]1N | 154 | -48
C=C1CB1C.C=C1NC1CO | CB1C=C1C[C@@]1(C)N[C@H]1CO | 129 | -233
C1=NCN[SiH2]1.O/C(F)=C\F | O[C@@](F)(CF)[C@H]1N=CN[SiH2]1 | 157 | -214
CC1(PN)CC1.CN1C(=O)C1P | CN1[C@H](OP(N)C2(C)CC2)[C@@H]1P | 159 | -143
CC1CC(=S)C1.ClC1=NOCO1 | C[C@@H]1C=C(S[C@@]2(Cl)NOCO2)C1 | 136 | -19
B/C(C)=C(\C)F.F/C(S)=C1/CN1 | B[C@@H](C)[C@](C)(F)[C@@]1(C(F)=S)CN1 | 56 | -159
CO/C=C(/C)S.OCN1CSC1 | COCC(C)(S)OCN1CSC1 | 219 | -53
C=C=CN(C)S.CC#CCSC | C/C=C(/CC#CN(C)S)CSC | 168 | -134
C=NCOCO.CC1=CN1N | C[C@@H]1[C@@H](C/N=C/OCO)N1N | 70 | -277